Calculated relative energies of isomers, kJ/mol (gas phase, electronic energies; best shapes found; machine-learned potential)

CC(C)=NC(=O)CN  0
CC1COC(CN)=N1  8 ± 2
CC1CO/C(=C\N)N1  69 ± 2
CC1CN1C(=O)CN  76 ± 2
C[C@H]1CO[C@]2(CN2)N1  129 ± 2
CC(CO)N=C=CN  154 ± 2

CCN1SN=CC1SCCCl  0
CCNC1(SCCCl)C=NS1  45 ± 9
CC/N=C(/C=[NH+]\[S-])SCCCl  45 ± 9
CC/N=C(/CN=S)SCCCl  91 ± 9

C=NC1=C=C(F)NC=C1  0
C=NC(=C=CF)C#CN  163 ± 3
C=NC1=C(C=N)C/1=C/F  164 ± 3
C=NC(=C=CN)C#CF  211 ± 3
C/N=C(/C#CF)C1=CN1  371 ± 3

CC1=CCC=C(ON)C1F  0
C[C@@H]1C=CC=C(ON)[C@H]1F  2 ± 3
C=C1C=C(ON)[C@H](F)[C@@H]1C  8 ± 3
CC1=C(F)C(ON)=CCC1  10 ± 3
C[C@@H]1[C@@H]2CC=C(ON)[C@@]21F  69 ± 3
C[C@H]1C(F)=C(ON)[C@H]2C[C@@H]12  78 ± 3
C=C/C=C(ON)\C(F)=C/C  91 ± 3